Loss of hydrogen, calculated reaction energy (gas phase, no zero-point energy; products apart; closed-shell steps only; from a machine-learned potential)

reaction energy in kcal/mol
CN(C)N(C)C(F)/C=N/N → CN(C)N(C)C(F)C#[N+][NH-].[H][H]: 58.5 ± 0.7
C[C@@]12C[C@@]1(C)C2O → C[C@@]12C[C@@]1(C)C2=O.[H][H]: 21.1 ± 0.3
OC1CCCO1 → O=C1CCCO1.[H][H]: 10.6 ± 0.2
CN(C)COC(O)Br → CN(C)COC(=O)Br.[H][H]: 11.3 ± 0.6
C/C(O)=C(\C)Cl → C=C(Cl)C(C)=O.[H][H]: 30.1 ± 0.4
C1CCOC1 → C1=COCC1.[H][H]: 32.1 ± 0.2